Calculated barriers (gas phase, electronic energies; closed-shell steps only)

FC1NNC(Br)=NO1

| product | barrier (kcal/mol) | kind |
|---|---|---|
| N=C(Br)N=O.N=CF | 51 ± 1 | retro-[4+2] cycloaddition |
| N#C[NH+]=N.O=CF.[Br-] | 55 ± 2 |  |
| N=C(Br)NNC(=O)F | 60 ± 2 |  |
| O/N=C(Br)\N=[NH+]\[CH-]F | 67 ± 1 |  |
| O/N=C(/Br)N/N=C\F | 68 ± 1 |  |
| O/N=C(/Br)N/N=C/F | 68 ± 1 |  |